Lowest calculated barriers found (gas phase, electronic energies; relative to separate molecules; ±3 kJ/mol)

reaction, barrier, reaction energy (kJ/mol)
C1=C(Oc2ccccc2)C1.C1=CCC=C1>>C1=C[C@H]2[C@@H](C1)[C@@H]1C=C[C@H]2C(OC2=CC2)=C1,143,14
C1=C(Oc2ccccc2)C1.C1=CCC=C1>>C1=CC(c2cccc(OC3=CC3)c2)CC1,203,-92